Loss of acetaldehyde: 6 computed examples (gas phase, electronic energies; closed-shell steps only; machine-learned potential, ±0.6 kcal/mol)

barrier in kcal/mol
CC(O)/C(=C\N)N(C)C → CC=O.CN(C)/C=C/N: 90.4
CCOC(F)(N=N)SC → CC=O.CS/C(F)=N/N: 42.5
C=COCCC(C)C → C=CC(C)C.CC=O: 49.1
CC(=O)/N=C(\C)C(C)O → C/C=N\C(C)=O.CC=O: 101.0
CCOC(F)(N=N)SC → CC=O.CS/C(F)=N\N: 44.9
C#CSC(C)O → C#CS.CC=O: 42.6